Loss of ethanol, calculated reaction energy and barrier (electronic energies, gas phase; products apart; closed-shell steps only; machine-learned potential, ±0.6 kcal/mol)

reaction energy, barrier in kcal/mol
CC=C=NC(C)(F)OCC → CC#C/N=C(/C)F.CCO: 28.3, 64.0
C=CC#CCCOCC → C=CC#CC=C.CCO: 14.9, 66.4
CCOC(CO)[SiH2]NC → CCO.CN[SiH2]/C=C/O: 3.6, 66.7
CCO[C@](C)(F)[C@](N)(O)S → C=C(F)C(N)(O)S.CCO: 29.0, 75.1
CCN(CN)C(O)(O)O → CCO.NCN=C(O)O: 15.8, 97.3